Calculated start, saddle point and product (gas phase, no zero-point energy; machine-learned potential, ±0.7 kcal/mol)

COC(C)=O.O=P([O-])(O)O → COC(C)(O)OP(=O)([O-])O (addition)

Reactant (Å):
C 1.70 -1.59 0.63
C 0.34 -1.10 1.01
O -0.70 -1.54 0.57
O 0.41 -0.09 1.89
C -0.83 0.62 2.11
H 2.42 -1.41 1.42
H 1.65 -2.64 0.36
H 1.96 -1.00 -0.25
H -1.06 1.20 1.22
H -0.63 1.27 2.96
H -1.62 -0.08 2.34
O -0.92 2.22 -0.68
P -0.42 1.20 -1.63
O 0.91 0.55 -1.45
O -0.49 1.84 -3.12
O -1.52 0.02 -1.81
H 0.08 1.31 -3.68
H -1.33 -0.66 -1.15

Transition state (Å), 12.7 kcal/mol above it:
C 1.87 -1.18 0.09
C 0.50 -0.62 0.43
O -0.50 -1.42 0.31
O 0.64 0.05 1.66
C -0.56 0.61 2.13
H 2.10 -1.97 0.80
H 1.84 -1.59 -0.91
H 2.63 -0.40 0.15
H -0.89 1.43 1.48
H -0.35 1.01 3.12
H -1.35 -0.14 2.19
O -1.29 2.47 -1.16
P -0.88 1.08 -1.37
O 0.41 0.61 -0.62
O -0.53 0.90 -2.93
O -1.96 -0.00 -1.06
H -0.24 -0.00 -3.08
H -1.50 -0.71 -0.46

Product (Å), at 5.0 kcal/mol:
C 1.96 -1.11 0.15
C 0.58 -0.51 0.34
O -0.37 -1.51 0.26
O 0.61 0.08 1.62
C -0.60 0.72 1.99
H 2.12 -1.88 0.90
H 2.01 -1.54 -0.84
H 2.71 -0.33 0.25
H -0.81 1.58 1.35
H -0.47 1.04 3.02
H -1.45 0.03 1.93
O -1.19 2.41 -1.01
P -0.99 0.99 -1.32
O 0.41 0.48 -0.64
O -0.61 0.87 -2.89
O -2.03 -0.05 -1.01
H -0.77 -0.04 -3.15
H -1.16 -1.11 -0.18

Changing bonds at start, saddle and product (Å; atoms numbered as listed): O16–H18 0.96, 1.04, 1.60; C2–O14 3.02, 1.63, 1.41; O3–H18 2.03, 1.45, 1.00